Easiest reactions found, calculated (gas phase, no zero-point energy; products apart; closed-shell steps only)

{
  "reactant": "C=C=CC1N=C(CC)CS1",
  "reactions_kcal_mol": [
    {
      "product": "C#C/C=C/N=C(/CC)CS",
      "barrier": 56,
      "reaction_energy": 19,
      "error": 1
    },
    {
      "product": "C=C=C.CCc1cscn1",
      "barrier": 59,
      "reaction_energy": 6,
      "error": 1
    },
    {
      "product": "C=C=C/C=N/C(C=S)CC",
      "barrier": 61,
      "reaction_energy": 21,
      "error": 1
    },
    {
      "product": "C=C=C=C/N=C(/CC)CS",
      "barrier": 64,
      "reaction_energy": 31,
      "error": 1
    },
    {
      "product": "CCC1=NC2(C=C2C)SC1",
      "barrier": 69,
      "reaction_energy": 11,
      "error": 2
    },
    {
      "product": "C=C=C/C(S)=N/C(=C)CC",
      "barrier": 77,
      "reaction_energy": 14,
      "error": 2
    }
  ]
}

---

{
  "reactant": "C#CC12C=C1SCO2",
  "reactions_kcal_mol": [
    {
      "product": "C#CC1=C[C]SCO1",
      "barrier": 10,
      "reaction_energy": -15,
      "error": 1,
      "type": "ring opening"
    },
    {
      "product": "C#CC1=CC1=S.C=O",
      "barrier": 15,
      "reaction_energy": 1,
      "error": 1,
      "type": "retro-[4+2] cycloaddition"
    }
  ]
}

---

{
  "reactant": "O=C1C=NC2(CO2)PO1",
  "reactions_kcal_mol": [
    {
      "product": "O=C1C=NC2=[PH](CO2)O1",
      "barrier": 37,
      "reaction_energy": 25,
      "error": 1,
      "type": "[1,2] shift of a group"
    },
    {
      "product": "O=c1cnc(CO)po1",
      "barrier": 47,
      "reaction_energy": -23,
      "error": 1
    },
    {
      "product": "O=C/C=N\\C1(P=O)CO1",
      "barrier": 50,
      "reaction_energy": 18,
      "error": 1
    },
    {
      "product": "O=C1OPC2=NC1OC2",
      "barrier": 55,
      "reaction_energy": 18,
      "error": 1,
      "type": "[1,3] shift of a group"
    },
    {
      "product": "OC1=C=NC2(CO2)PO1",
      "barrier": 73,
      "reaction_energy": 55,
      "error": 1,
      "type": "[1,3] hydrogen shift"
    }
  ]
}

---

{
  "reactant": "C=CC(=C)C#COC",
  "reactions_kcal_mol": [
    {
      "product": "COC#CC1=CCC1",
      "barrier": 44,
      "reaction_energy": 9,
      "error": 1,
      "type": "ring closure (ring of 4)"
    },
    {
      "product": "C=CC(=C)C(C)=C=O",
      "barrier": 53,
      "reaction_energy": -40,
      "error": 2,
      "type": "[1,3] shift of a group"
    },
    {
      "product": "C#C.C=C=C=COC",
      "barrier": 75,
      "reaction_energy": 41,
      "error": 1,
      "type": "loss of acetylene"
    },
    {
      "product": "C=CC(C)=C=C1CO1",
      "barrier": 75,
      "reaction_energy": 5,
      "error": 1
    }
  ]
}

---

{
  "reactant": "CCC1(N)OCCC=C1C",
  "reactions_kcal_mol": [
    {
      "product": "CCC(=N)/C(C)=C\\CCO",
      "barrier": 56,
      "reaction_energy": 10,
      "error": 1
    },
    {
      "product": "C=C.CC1=C(N)OCCC1",
      "barrier": 63,
      "reaction_energy": 26,
      "error": 1,
      "type": "loss of ethylene"
    },
    {
      "product": "C/C=C1\\OCCC=C1C.N",
      "barrier": 78,
      "reaction_energy": 15,
      "error": 1,
      "type": "loss of ammonia"
    },
    {
      "product": "C=C/C=C(/C)C(N)(O)CC",
      "barrier": 79,
      "reaction_energy": 14,
      "error": 1
    },
    {
      "product": "C/C=C/CCOC(=N)CC",
      "barrier": 91,
      "reaction_energy": 9,
      "error": 1
    }
  ]
}